Calculated reactions, lowest barriers found (electronic energies, gas phase; products apart; closed-shell steps only; machine-learned potential, ±0.8 kcal/mol)

C=C(CCC)C(O)C(=S)CC

| product | reaction energy (kcal/mol) | barrier (kcal/mol) | kind |
|---|---|---|---|
| C/C=C1/S[C@](C)(CCC)[C@@H]1O | -3 | 53 |  |
| C#CCCC.CC/C(S)=C/O | 36 | 56 |  |
| CC=C=S.CCC/C(C)=C\O | 27 | 63 |  |
| C=C(CCC)/C(O)=C(\S)CC | 0 | 64 | [1,3] hydrogen shift |
| CCCC(C)C(=O)C(=S)CC | -12 | 68 |  |

CC(Cl)NCN(C)CF

| product | reaction energy (kcal/mol) | barrier (kcal/mol) | kind |
|---|---|---|---|
| C/C=N\CN(C)CF.Cl | 22 | 28 | loss of hydrogen chloride |
| C=CNCN(C)CF.Cl | 22 | 75 | loss of hydrogen chloride |
| CC(Cl)NC[NH+](C)[CH-]F | 63 | 87 | [1,2] hydrogen shift |

C=C(C)CC#CC=O

| product | reaction energy (kcal/mol) | barrier (kcal/mol) | kind |
|---|---|---|---|
| C=C(C)C=C=C=CO | 8 | 59 | [1,5] hydrogen shift |